Calculated reaction energies (electronic energies, gas phase; products apart; from a machine-learned potential, ±2 kJ/mol)

# COC(C)(O)Oc1ccccc1

| product | reaction energy (kJ/mol) | kind |
|---|---|---|
| COC(C)=O.Oc1ccccc1 | -20 |  |
| CC(=O)Oc1ccccc1.CO | +10 | loss of methanol |
| C=C(OC)Oc1ccccc1.O | +98 | loss of water |
| C.COC(=O)Oc1ccccc1 | -21 | loss of methane |
| CO[C@@]1(O)C[C@H]2C=CCC=C2O1 | +67 |  |